Computed reactions, easiest found (gas phase, electronic energies; relative to separate molecules; machine-learned potential, ±3 kJ/mol)

Reactions of CN.C[Si](C)(C)C1=CCC1

| product | barrier (kJ/mol) | reaction energy (kJ/mol) |
|---|---|---|
| CN[C@@H]1CC[C@H]1[Si](C)(C)C | 188 | -88 |